Calculated reaction path (gas phase, electronic energies; machine-learned potential, ±0.02 eV)

C=C(C)C(=C)C[SiH3] → C=C(C)C1(C)C[SiH2]1

Reactant (Å):
C 1.681 1.886 -0.108
C 1.041 0.731 0.104
C 1.723 -0.433 0.764
C -0.371 0.565 -0.322
C -1.283 1.507 -0.049
C -0.748 -0.704 -1.049
Si -1.608 -1.940 0.074
H 2.705 2.022 0.213
H 1.196 2.711 -0.611
H 2.760 -0.192 0.988
H 1.711 -1.319 0.128
H 1.218 -0.702 1.692
H -2.308 1.404 -0.382
H -1.022 2.389 0.517
H -1.452 -0.466 -1.849
H 0.121 -1.164 -1.518
H -2.881 -1.355 0.538
H -0.776 -2.258 1.251
H -1.890 -3.192 -0.659

Transition state (Å), 2.13 eV above it:
C 1.395 1.756 0.527
C 0.989 0.559 0.056
C 1.944 -0.602 0.034
C -0.345 0.378 -0.497
C -1.460 1.161 -0.107
C -0.771 -0.887 -1.118
Si -1.726 -1.546 0.447
H 2.386 1.878 0.938
H 0.760 2.628 0.491
H 2.881 -0.331 0.515
H 2.168 -0.908 -0.988
H 1.527 -1.466 0.553
H -2.226 1.330 -0.859
H -1.309 1.997 0.565
H -1.478 -0.752 -1.933
H 0.028 -1.561 -1.419
H -2.189 0.193 0.500
H -0.779 -1.316 1.571
H -1.980 -3.026 0.448

Product (Å), at 0.40 eV:
C 1.641 1.365 0.261
C 0.993 0.218 0.022
C 1.774 -1.037 -0.264
C -0.493 0.135 0.024
C -1.237 1.447 0.160
C -1.159 -0.835 -1.002
Si -1.388 -1.337 0.753
H 2.722 1.390 0.274
H 1.126 2.293 0.453
H 2.832 -0.877 -0.069
H 1.668 -1.340 -1.307
H 1.437 -1.872 0.352
H -0.997 2.110 -0.674
H -0.981 1.956 1.089
H -1.981 -0.407 -1.562
H -0.485 -1.418 -1.616
H -2.316 1.285 0.159
H -2.673 -1.076 1.413
H -0.668 -2.512 1.260

Bond lengths, start to saddle to product (Å; atoms in order): Si7–H17 1.48, 1.80, 2.84; C4–Si7 2.82, 2.55, 1.87; C5–H17 3.33, 1.36, 1.09